Calculated reaction path (electronic energies, gas phase; from a machine-learned potential, ±0.5 kcal/mol)

CSC(F)([SiH3])Br → CSC(Br)[SiH2]F

Reactant (Å):
C -1.16 -1.75 -0.90
S -0.75 -0.79 0.57
C 0.45 0.35 -0.08
F 1.54 -0.32 -0.59
Si 1.01 1.60 1.25
Br -0.25 1.42 -1.59
H -1.78 -2.57 -0.56
H -1.71 -1.13 -1.62
H -0.25 -2.14 -1.35
H -0.14 2.45 1.59
H 1.47 0.84 2.42
H 2.11 2.37 0.65

Transition state (Å), 27.3 kcal/mol above it:
C -1.34 -1.71 -1.05
S -0.78 -0.89 0.46
C 0.07 0.47 -0.01
F 1.96 0.11 0.08
Si 1.19 1.43 1.20
Br -0.09 1.13 -1.76
H -1.84 -2.61 -0.71
H -2.04 -1.07 -1.59
H -0.49 -1.96 -1.67
H 0.15 2.35 1.78
H 1.59 0.65 2.39
H 2.14 2.40 0.64

Product (Å), at -54.9 kcal/mol:
C -1.79 -1.27 -0.54
S -0.20 -1.20 0.30
C 0.29 0.45 -0.11
F 3.00 0.05 0.55
Si 1.78 1.02 0.87
Br 0.73 0.71 -2.03
H -2.18 -2.28 -0.39
H -2.49 -0.55 -0.11
H -1.66 -1.09 -1.60
H -0.54 1.14 0.06
H 1.49 0.93 2.31
H 2.13 2.39 0.46

Changing bonds at start, saddle and product (Å; atoms numbered as listed): C3–F4 1.38, 1.93, 2.82; Si5–H10 1.47, 1.50, 2.47; C3–H10 2.75, 2.60, 1.09; F4–Si5 2.71, 1.90, 1.58


CN(C)CCC(=O)[O-] → CN(C)C/C=C(\[O-])O ([1,3] hydrogen shift)

Reactant (Å):
C -0.08 -0.21 -0.51
C 0.83 -1.35 -0.11
C 0.85 -2.50 -1.16
O 0.58 -2.18 -2.34
O 1.17 -3.62 -0.70
N 0.10 1.02 0.27
C -0.24 0.81 1.66
C -0.72 2.07 -0.28
H 0.12 0.01 -1.56
H -1.14 -0.53 -0.45
H 0.55 -1.79 0.85
H 1.85 -0.97 -0.01
H -0.12 1.75 2.21
H 0.40 0.06 2.10
H -1.29 0.48 1.78
H -1.80 1.83 -0.24
H -0.45 2.24 -1.32
H -0.56 3.00 0.27

Transition state (Å), 53.2 kcal/mol above it:
C -0.47 -0.37 0.01
C 0.37 -0.92 -1.12
C 0.18 -2.40 -1.36
O -0.80 -3.12 -1.22
O 1.40 -2.80 -1.73
N -0.30 1.07 0.22
C 1.07 1.38 0.58
C -1.18 1.52 1.27
H -0.24 -0.91 0.95
H -1.55 -0.53 -0.17
H 1.64 -1.67 -1.39
H 0.13 -0.40 -2.05
H 1.37 0.90 1.53
H 1.19 2.46 0.68
H 1.73 1.00 -0.20
H -1.08 2.60 1.41
H -0.97 1.03 2.24
H -2.21 1.30 1.00

Product (Å), at 23.1 kcal/mol:
C -0.79 -0.21 -0.34
C 0.15 -0.81 -1.31
C 1.01 -1.83 -0.94
O 1.16 -2.38 0.16
O 1.86 -2.33 -1.97
N -0.34 1.06 0.29
C 0.88 0.85 1.04
C -1.38 1.54 1.18
H -0.97 -0.95 0.47
H -1.75 0.02 -0.80
H 1.63 -1.83 -2.75
H 0.19 -0.40 -2.32
H 0.73 0.15 1.88
H 1.24 1.80 1.43
H 1.62 0.41 0.38
H -1.08 2.49 1.63
H -1.60 0.83 2.00
H -2.30 1.71 0.62

Changing bonds at start, saddle and product (Å; atoms numbered as listed): C2–H11 1.09, 1.50, 2.30; O5–H11 2.49, 1.20, 0.96


O=C=C=CCBr → C=CC(Br)=C=O ([1,3] shift of a group)

Reactant (Å):
O -0.67 3.01 -1.78
C -0.41 2.04 -1.18
C -0.33 1.04 -0.34
C 0.39 -0.07 -0.15
C 0.14 -0.98 0.99
Br -0.41 -2.72 0.28
H 1.18 -0.36 -0.83
H 1.04 -1.18 1.56
H -0.67 -0.63 1.62

Transition state (Å), 49.2 kcal/mol above it:
O 1.04 1.58 -2.77
C 0.66 1.12 -1.76
C 0.08 0.51 -0.78
C 0.16 0.37 0.61
C -0.73 -0.40 1.29
Br -0.07 -2.92 -0.88
H 0.93 0.90 1.16
H -0.66 -0.51 2.37
H -1.53 -0.92 0.77

Product (Å), at -10.5 kcal/mol:
O 1.50 1.36 -2.40
C 0.84 0.73 -1.67
C 0.10 0.02 -0.85
C 0.12 0.16 0.59
C -0.62 -0.54 1.45
Br -1.03 -1.23 -1.71
H 0.81 0.91 0.96
H -0.53 -0.37 2.51
H -1.31 -1.30 1.11

Bond lengths, start to saddle to product (Å; atoms in order): C5–Br6 1.95, 3.39, 3.26; C3–Br6 3.81, 3.44, 1.89